Computed reactions, easiest found (gas phase, no zero-point energy; products apart)

From C/N=C(\C)CC#CCl
→ C=NC1(C)C/C1=C\Cl: energy change -0.1 ± 0.6 kcal/mol, Ea = 54.1 ± 0.6 kcal/mol
→ CN/C(C)=C/C#CCl: energy change -4.1 ± 0.6 kcal/mol, Ea = 56.2 ± 0.6 kcal/mol

From CN1NC1/C=C(\N)Cl
→ CNC(=N)/C=C(\N)Cl: energy change -47.2 ± 0.6 kcal/mol, Ea = 48.1 ± 2.1 kcal/mol

From C=C(/C=C\S)OC
→ CO/C(C)=C/C=S: energy change -6.9 ± 0.5 kcal/mol, Ea = 20.3 ± 0.5 kcal/mol
→ C=C=CC=S.CO: energy change 30.9 ± 0.5 kcal/mol, Ea = 45.0 ± 0.5 kcal/mol
→ CO[C@@H]1C[C@H]1C=S: energy change 11.6 ± 0.5 kcal/mol, Ea = 58.2 ± 2.1 kcal/mol
→ C=C(CC=S)OC: energy change 1.7 ± 0.5 kcal/mol, Ea = 64.5 ± 0.5 kcal/mol
→ C=C=CCS.C=O: energy change 30.3 ± 0.5 kcal/mol, Ea = 68.4 ± 0.5 kcal/mol
→ COC1=C(CS)C1: energy change 38.9 ± 0.5 kcal/mol, Ea = 75.1 ± 0.5 kcal/mol

From CO[C@@H]1CO[C@@H]1[C@@H](C)N(C)C
→ CO[C@H](C[O-])[C@@H]1[C@@H](C)[N+]1(C)C: energy change 44.2 ± 0.8 kcal/mol, Ea = 53.8 ± 0.8 kcal/mol
→ C=COC.CC(C=O)N(C)C: energy change 2.1 ± 0.8 kcal/mol, Ea = 67.5 ± 0.8 kcal/mol
→ C=O.CO/C=C\C(C)N(C)C: energy change 10.4 ± 0.8 kcal/mol, Ea = 67.8 ± 0.8 kcal/mol

From O=C(Cl)SC1C=N1
→ S=C(Cl)OC1C=N1: energy change 16.4 ± 0.5 kcal/mol, Ea = 29.5 ± 0.6 kcal/mol
→ ClC1C=N1.O=C=S: energy change -4.9 ± 0.5 kcal/mol, Ea = 35.9 ± 0.5 kcal/mol
→ [C-]#[N+]CSC(=O)Cl: energy change -16.4 ± 0.5 kcal/mol, Ea = 43.4 ± 0.5 kcal/mol
→ O=C(SCl)C1C=N1: energy change 5.2 ± 0.5 kcal/mol, Ea = 51.5 ± 0.5 kcal/mol
→ O=C(Cl)SN1C=C1: energy change 40.8 ± 0.5 kcal/mol, Ea = 65.0 ± 0.5 kcal/mol
→ ClSC1C=N1.[C-]#[O+]: energy change 16.4 ± 0.5 kcal/mol, Ea = 70.0 ± 0.6 kcal/mol

From C[C@@]1(F)C=C(S)O[C@]1(O)Cl
→ CC1(F)C=C(S)OC1=O.Cl: energy change -0.6 ± 0.7 kcal/mol, Ea = 31.4 ± 0.7 kcal/mol
→ CC(F)(CC(=O)S)C(=O)Cl: energy change -18.6 ± 0.7 kcal/mol, Ea = 35.2 ± 0.7 kcal/mol
→ CC(F)(/C=C(\O)S)C(=O)Cl: energy change -2.7 ± 0.7 kcal/mol, Ea = 42.7 ± 0.7 kcal/mol
→ C[C@@]1(F)CC(=S)O[C@]1(O)Cl: energy change -13.4 ± 0.7 kcal/mol, Ea = 53.0 ± 0.7 kcal/mol
→ C=C1C=C(S)OC1(O)Cl.F: energy change 10.7 ± 0.7 kcal/mol, Ea = 56.7 ± 0.7 kcal/mol